Calculated start, saddle point and product (gas phase, electronic energies; from a machine-learned potential, ±0.7 kcal/mol)

C[C@H](S)[C@](C)(O)N[C@H](N)O → C[C@H](S)[C@@](C)(N)O.NC=O

24
reactant, positions in Å
C 1.8 -1.5 -1.0
C 0.4 -0.9 -0.6
S -0.6 -1.4 -2.0
C 0.5 0.6 -0.2
C 1.0 1.4 -1.4
O 1.4 0.7 0.8
N -0.9 1.1 0.1
C -1.6 0.5 1.3
N -0.8 -0.1 2.3
O -2.5 -0.4 0.8
H 1.8 -2.5 -1.0
H 2.1 -1.1 -1.9
H 2.5 -1.1 -0.2
H 0.1 -1.5 0.3
H -1.8 -1.3 -1.3
H 0.4 1.3 -2.3
H 2.0 1.2 -1.6
H 0.9 2.5 -1.1
H 0.9 0.5 1.6
H -0.8 2.1 0.2
H -2.1 1.4 1.7
H -1.3 0.0 3.2
H -0.8 -1.1 2.1
H -2.9 -0.1 0.0

24
transition state, 32.9 kcal/mol above the reactant
C 1.9 -1.4 -1.0
C 0.5 -1.0 -0.6
S -0.7 -1.5 -1.9
C 0.4 0.6 -0.2
C 0.9 1.4 -1.4
O 1.3 0.8 0.9
N -1.0 1.0 0.1
C -1.7 0.5 1.4
N -0.9 -0.3 2.3
O -2.7 -0.2 0.7
H 1.9 -2.5 -0.9
H 2.1 -1.1 -2.0
H 2.6 -1.0 -0.3
H 0.2 -1.5 0.4
H -1.8 -1.5 -1.1
H 0.3 1.2 -2.3
H 1.9 1.2 -1.6
H 0.8 2.5 -1.1
H 0.9 0.4 1.6
H -1.0 2.0 0.0
H -2.0 1.4 1.9
H -1.1 -0.0 3.2
H -1.1 -1.3 2.2
H -1.9 0.4 -0.3

24
product, -9.4 kcal/mol relative to the reactant
C 1.5 -1.5 -1.1
C 0.2 -0.8 -0.7
S -1.1 -1.1 -2.0
C 0.5 0.7 -0.5
C 1.3 1.4 -1.6
O 1.3 0.8 0.7
N -0.8 1.4 -0.2
C -2.0 -0.3 2.0
N -1.0 -0.3 2.9
O -2.3 -1.3 1.4
H 1.3 -2.6 -1.1
H 1.8 -1.3 -2.1
H 2.3 -1.3 -0.4
H -0.2 -1.2 0.2
H -2.1 -1.1 -1.1
H 0.7 1.3 -2.5
H 2.3 1.0 -1.7
H 1.4 2.4 -1.4
H 0.7 0.6 1.4
H -0.6 2.4 -0.1
H -2.6 0.6 2.0
H -0.9 0.4 3.6
H -0.5 -1.2 3.1
H -1.4 1.2 -0.9

Bond lengths, start to saddle to product (Å; atoms in order): N7–C8 1.45, 1.56, 3.08; O10–H24 0.96, 1.34, 3.55; N7–H24 2.36, 1.23, 1.01